Easiest calculated reactions found for O=CCC(=O)O, by partner (gas phase, no zero-point energy; reactants and products apart)

- hydrogen bromide → O=CCC(O)(O)Br (barrier 19.9 ± 0.5 kcal/mol, reaction energy 0.5 ± 0.5 kcal/mol)
- dimethylamine → CN(C)C(O)CC(=O)O (barrier 20.8 ± 0.6 kcal/mol, reaction energy -18.2 ± 0.6 kcal/mol)
- hydrogen cyanide → N=COC(=O)CC=O (barrier 23.4 ± 0.6 kcal/mol, reaction energy -1.6 ± 0.6 kcal/mol)
- hydroxylamine → O=C(O)CC(O)NO (barrier 26.0 ± 0.6 kcal/mol, reaction energy -19.4 ± 0.6 kcal/mol)
- water → O=C(O)CC(O)O (barrier 30.8 ± 0.3 kcal/mol, reaction energy -14.9 ± 0.3 kcal/mol)
- imidazole → O=CCC(=O)OC1CNC=N1 (barrier 32.6 ± 0.8 kcal/mol, reaction energy 4.3 ± 0.8 kcal/mol)
- methanethiol → CSC(O)CC(=O)O (barrier 32.7 ± 0.6 kcal/mol, reaction energy -18.0 ± 0.6 kcal/mol)
- pyrrole → O=CCC(=O)OC1C=CNC1 (barrier 33.6 ± 0.8 kcal/mol, reaction energy 8.3 ± 0.8 kcal/mol)
- cyclopentadiene → O=CC[C@@]1(O)O[C@@H]2C=C[C@H]1C2 (barrier 34.6 ± 0.4 kcal/mol, reaction energy 4.7 ± 0.5 kcal/mol)
- ethanol → CCOC(=O)CC=O.O (barrier 42.0 ± 0.4 kcal/mol, reaction energy -4.4 ± 0.4 kcal/mol)